Computed reactant, transition state and product (electronic energies, gas phase; ±0.6 kcal/mol)

C[C@H](O)[C@@](C)(O)C(N)=O → C[C@H](O)[C@@]1(C)O[C@@]1(N)O

Reactant (Å):
C 0.640 1.759 0.474
C -0.320 0.670 0.894
O -0.043 0.379 2.249
C -0.254 -0.652 0.089
C 1.143 -1.248 0.040
O -1.086 -1.573 0.775
C -0.878 -0.451 -1.294
N -0.114 0.114 -2.254
O -2.042 -0.764 -1.483
H 0.463 2.075 -0.551
H 0.500 2.618 1.126
H 1.671 1.425 0.582
H -1.351 1.033 0.796
H -0.588 -0.383 2.472
H 1.860 -0.598 -0.458
H 1.114 -2.207 -0.474
H 1.489 -1.405 1.059
H -1.916 -1.586 0.274
H -0.510 0.209 -3.172
H 0.869 0.248 -2.130

Transition state (Å), 43.7 kcal/mol above it:
C 0.626 1.839 0.867
C -0.322 0.672 1.008
O -0.212 0.145 2.312
C -0.078 -0.511 0.051
C 1.395 -0.866 -0.082
O -0.871 -1.595 0.416
C -0.810 -0.469 -1.225
N -0.283 -0.775 -2.395
O -2.098 -0.167 -1.267
H 0.597 2.239 -0.148
H 0.341 2.631 1.555
H 1.645 1.537 1.101
H -1.348 1.028 0.843
H -0.612 -0.737 2.239
H 1.974 -0.106 -0.610
H 1.492 -1.830 -0.581
H 1.805 -0.973 0.921
H -2.409 -0.411 -0.377
H -0.886 -1.034 -3.156
H 0.699 -0.960 -2.458

Product (Å), at 32.5 kcal/mol:
C 0.546 1.902 0.984
C -0.293 0.646 1.024
O -0.114 0.052 2.301
C 0.087 -0.353 -0.046
C 1.547 -0.708 -0.124
O -0.826 -1.515 -0.052
C -0.819 -0.616 -1.165
N -0.347 -1.021 -2.425
O -2.008 0.060 -1.349
H 0.467 2.382 0.009
H 0.199 2.595 1.746
H 1.590 1.669 1.183
H -1.344 0.918 0.890
H -0.622 -0.766 2.306
H 2.103 0.070 -0.644
H 1.687 -1.649 -0.650
H 1.954 -0.818 0.880
H -2.531 -0.082 -0.557
H -1.084 -1.478 -2.942
H 0.452 -1.628 -2.354

Changing bonds at start, saddle and product (Å; atoms numbered as listed): O6–H18 0.97, 2.10, 2.28; O6–C7 2.36, 1.99, 1.43; O9–H18 1.94, 0.97, 0.96